Calculated start, saddle point and product (electronic energies, gas phase; ±0.7 kcal/mol)

N#Cc1ccc(CN=C=O)cc1 → N#CC1=C[C@@H]2C(=O)N=C[C@H]2C=C1

Reactant (Å):
C 0.75 2.00 -0.69
N 0.23 2.20 -2.02
C 0.17 1.51 -3.01
O 0.04 0.95 -4.02
C 0.32 0.71 -0.04
C 1.19 0.03 0.81
C 0.80 -1.14 1.44
C -0.48 -1.65 1.22
C -0.89 -2.86 1.86
N -1.23 -3.84 2.38
C -1.36 -0.98 0.37
C -0.96 0.19 -0.26
H 0.41 2.84 -0.08
H 1.84 2.05 -0.71
H 2.18 0.42 0.98
H 1.48 -1.66 2.10
H -2.35 -1.38 0.20
H -1.64 0.70 -0.92

Transition state (Å), 81.1 kcal/mol above it:
C 0.97 2.02 -0.77
N 0.34 2.09 -1.98
C -0.50 1.01 -2.08
O -1.13 0.61 -3.03
C 0.46 0.99 0.12
C 0.87 0.45 1.37
C 0.42 -0.80 1.68
C -0.40 -1.58 0.77
C -0.67 -2.94 1.12
N -0.88 -4.04 1.42
C -0.90 -1.04 -0.38
C -0.62 0.37 -0.65
H 1.61 2.83 -0.44
H 1.69 1.05 -0.78
H 1.55 0.98 2.01
H 0.71 -1.26 2.61
H -1.52 -1.61 -1.05
H -1.51 0.97 -0.35

Product (Å), at 36.8 kcal/mol:
C 0.92 2.13 -0.82
N 0.20 2.28 -1.87
C -0.58 1.06 -2.03
O -1.11 0.73 -3.05
C 0.79 0.78 -0.16
C 0.86 0.50 1.31
C 0.30 -0.66 1.71
C -0.38 -1.54 0.74
C -0.61 -2.90 1.12
N -0.78 -4.00 1.46
C -0.80 -1.08 -0.46
C -0.57 0.37 -0.68
H 1.60 2.90 -0.50
H 1.55 0.14 -0.64
H 1.41 1.13 2.00
H 0.35 -0.99 2.74
H -1.34 -1.70 -1.17
H -1.31 0.93 -0.08

Changing bonds at start, saddle and product (Å; atoms numbered as listed): C1–H14 1.09, 1.21, 2.09; C3–C12 3.25, 1.58, 1.51; C5–H14 2.14, 1.53, 1.10


CC(C)/C=C\[SiH2]N → C=CC(C)C.N=[SiH2]

Reactant (Å):
C 1.07 -0.78 -1.90
C 0.10 -0.05 -0.96
C -0.94 0.72 -1.76
C -0.57 -1.04 -0.06
C -0.47 -1.10 1.28
Si 0.55 0.05 2.32
N -0.11 1.63 2.23
H 1.54 -0.07 -2.58
H 1.85 -1.29 -1.34
H 0.53 -1.52 -2.50
H 0.67 0.66 -0.35
H -1.61 1.27 -1.10
H -0.46 1.44 -2.43
H -1.54 0.04 -2.37
H -1.19 -1.77 -0.58
H -1.02 -1.89 1.78
H 0.59 -0.54 3.68
H 1.95 0.17 1.85
H 0.38 2.41 2.64
H -1.11 1.76 2.35

Transition state (Å), 73.9 kcal/mol above it:
C 1.03 -0.52 -1.79
C 0.00 0.15 -0.89
C -1.08 0.84 -1.73
C -0.64 -0.86 -0.01
C -0.72 -0.80 1.34
Si 0.86 -0.05 2.31
N 0.21 1.46 2.25
H 1.49 0.21 -2.45
H 1.82 -1.00 -1.21
H 0.56 -1.28 -2.42
H 0.48 0.91 -0.27
H -1.80 1.36 -1.09
H -0.63 1.57 -2.40
H -1.62 0.11 -2.34
H -1.10 -1.70 -0.54
H -1.27 -1.58 1.86
H 0.84 -0.95 3.49
H 2.09 -0.42 1.54
H 0.45 2.28 2.79
H -0.78 0.38 1.78

Product (Å), at 47.6 kcal/mol:
C 0.98 0.37 -1.40
C -0.40 0.43 -0.76
C -1.48 0.60 -1.84
C -0.69 -0.81 0.03
C -1.21 -0.83 1.26
Si 1.43 -0.51 2.25
N 1.68 1.06 2.36
H 1.16 1.26 -2.00
H 1.77 0.30 -0.65
H 1.06 -0.50 -2.06
H -0.45 1.29 -0.08
H -2.47 0.69 -1.39
H -1.28 1.50 -2.43
H -1.48 -0.25 -2.51
H -0.48 -1.75 -0.47
H -1.44 -1.76 1.76
H 0.73 -1.17 3.36
H 1.99 -1.50 1.30
H 2.21 1.56 1.66
H -1.45 0.09 1.78

Bond lengths, start to saddle to product (Å; atoms in order): C5–Si6 1.86, 2.01, 2.84; N7–H20 1.01, 1.55, 3.33; C5–H20 3.11, 1.26, 1.08